Calculated reactions, lowest barriers found (gas phase, no zero-point energy; products apart; closed-shell steps only; from a machine-learned potential)

{
 "reactant": "CC1(F)CNC/C1=C(\\Cl)C#N",
 "reactions_kj_mol": [
  {
   "product": "C=C1CNC/C1=C(\\Cl)C#N.F",
   "barrier": 234,
   "reaction_energy": 57,
   "error": 3,
   "type": "loss of hydrogen fluoride"
  },
  {
   "product": "N=C=C(Cl)[C@@]12CNC[C@]1(F)C2",
   "barrier": 354,
   "reaction_energy": 157,
   "error": 9
  },
  {
   "product": "C[C@@]1(F)CN2C[C@]21C(Cl)=C=N",
   "barrier": 376,
   "reaction_energy": 232,
   "error": 3
  },
  {
   "product": "C[C@@]1(F)CN2C[C@]21[C@@H](Cl)C#N",
   "barrier": 389,
   "reaction_energy": 131,
   "error": 3
  }
 ]
}

* * *

{
 "reactant": "CC(C)C(C)(Cl)CCN",
 "reactions_kj_mol": [
  {
   "product": "C=C(CCN)C(C)C.Cl",
   "barrier": 208,
   "reaction_energy": 89,
   "error": 3,
   "type": "loss of hydrogen chloride"
  },
  {
   "product": "C=N.CC(C)C(C)(C)Cl",
   "barrier": 355,
   "reaction_energy": 86,
   "error": 9
  },
  {
   "product": "C=CC.CC(Cl)CCN",
   "barrier": 456,
   "reaction_energy": 105,
   "error": 3,
   "type": "loss of propene"
  }
 ]
}

* * *

{
 "reactant": "C[BH-]1[OH+]NC1(N)O",
 "reactions_kj_mol": [
  {
   "product": "C[BH-]([OH+]N)C(N)=O",
   "barrier": 94,
   "reaction_energy": -109,
   "error": 2
  }
 ]
}